Calculated reactions (gas phase, no zero-point energy; ±1 kcal/mol)

CSCC(=[O:1])[O:2][C:3](=O)[CH2:4]OC(F)(F)F>>CSCC([OH:1])=[O:2].O=[C:3]=[CH:4]OC(F)(F)F
broken O2–C3, C4–H5; formed O1–H5
barrier 41.3 kcal/mol

CS[CH2:1][C:2](=O)[O:3]C(COC(F)(F)F)=[O:4]>>CS[CH:1]=[C:2]=O.FC(F)(F)OCC(=[O:3])[OH:4]
broken C1–H5, C2–O3; formed O4–H5
barrier 41.6 kcal/mol

O=C(COC(F)(F)F)OC([CH2:1][S:3][CH3:4])=[O:2]>>O=C(COC(F)(F)F)OC(=[CH2:1])[OH:2].[S:3]=[CH2:4]
broken C1–S3, C4–H5; formed O2–H5
barrier 53.6 kcal/mol

CSCC(=O)OC(=[O:1])[CH2:2]OC(F)(F)F>>CSCC(=O)O/C([OH:1])=[CH:2]\OC(F)(F)F
broken C2–H3; formed O1–H3
barrier 77.0 kcal/mol

CSCC(=O)OC(=O)[CH2:1][O:2][C:3](F)(F)[F:4]>>CSCC(=O)OC(=O)[CH2:1][F:4].F[C:3](F)=[O:2]
broken C1–O2, C3–F4; formed C1–F4
barrier 82.8 kcal/mol


O=C(CCCO)OC(=O)CC([NH2:1])=[O:2]>>O=C(CCCO)OC(=O)CC(=[NH:1])[OH:2]
broken N1–H3; formed O2–H3
barrier 46.7 kcal/mol

O=C(CCCO)O[C:1](CC(=O)[NH2:3])=[O:2]>>O=C(CCCO)O[C:1]1([OH:2])CC(=O)[NH:3]1
broken N3–H4; formed C1–N3, O2–H4
barrier 58.9 kcal/mol

NC(=O)[CH2:2]C(OC(=O)CCCO)=[O:1]>>NC(=O)/[CH:2]=C(/OC(=O)CCCO)[OH:1]
broken C2–H3; formed O1–H3
barrier 64.6 kcal/mol

O=C(CCCO)OC(=O)[CH2:1][C:2](=O)[NH2:3]>>O=C(CCCO)OC(=O)[CH3:1].O=[C:2]=[NH:3]
broken C1–C2, N3–H4; formed C1–H4
barrier 87.2 kcal/mol

NC(=O)CC(=O)OC(=O)C[CH2:1][CH2:2][OH:3]>>NC(=O)CC(=O)OC(=O)C[CH3:1].[CH2:2]=[O:3]
broken C1–C2, O3–H4; formed C1–H4
barrier 96.5 kcal/mol


COc1ccc([CH2:4][C:3](=O)[O:2]C(CCC#N)=[O:1])cc1>>COc1ccc([CH:4]=[C:3]=O)cc1.N#CCCC([OH:1])=[O:2]
broken O2–C3, C4–H5; formed O1–H5
barrier 39.0 kcal/mol